Computed reactant, transition state and product (gas phase, no zero-point energy; from a machine-learned potential, ±0.7 kcal/mol)

C#CCN(C=O)CCCO → C=C=C.O=C/N=C/CCO

Reactant (Å):
C -0.43 0.26 0.44
N 0.07 -1.08 0.73
C -0.04 -1.60 1.98
O -0.48 -1.03 2.95
C 0.60 -1.88 -0.36
C 0.64 1.17 -0.14
C 0.08 2.54 -0.46
O -0.35 3.14 0.75
C -0.35 -2.02 -1.47
C -1.12 -2.11 -2.39
H -0.81 0.66 1.38
H -1.27 0.18 -0.26
H 0.34 -2.64 2.02
H 0.84 -2.86 0.04
H 1.52 -1.45 -0.74
H 1.04 0.75 -1.06
H 1.46 1.27 0.57
H -0.76 2.44 -1.16
H 0.85 3.15 -0.94
H -0.72 3.99 0.56
H -1.80 -2.20 -3.20

Transition state (Å), 53.6 kcal/mol above it:
C 0.02 0.31 0.71
N 0.45 -0.91 0.98
C -0.30 -1.64 1.93
O -0.95 -1.13 2.80
C 0.93 -1.99 -0.32
C 0.82 1.23 -0.15
C -0.03 2.32 -0.76
O -0.56 3.09 0.31
C -0.12 -2.02 -1.25
C -1.16 -1.25 -1.43
H -0.88 0.65 1.20
H -1.34 -0.46 -0.65
H -0.19 -2.72 1.82
H 1.11 -2.89 0.25
H 1.86 -1.55 -0.67
H 1.31 0.66 -0.94
H 1.60 1.69 0.46
H -0.82 1.88 -1.36
H 0.59 2.95 -1.41
H -1.17 3.74 -0.05
H -1.85 -1.27 -2.26

Product (Å), at +17.2 kcal/mol:
C 0.61 0.67 0.99
N 1.06 -0.40 1.53
C 0.18 -1.06 2.40
O -0.42 -0.54 3.30
C -0.33 -2.21 -1.08
C 1.45 1.49 0.07
C 0.88 1.54 -1.33
O -0.42 2.11 -1.25
C -1.34 -1.50 -0.66
C -2.34 -0.79 -0.21
H -0.41 1.00 1.17
H -3.05 -1.20 0.49
H 0.13 -2.15 2.22
H -0.40 -2.81 -1.98
H 0.62 -2.18 -0.55
H 2.46 1.09 0.05
H 1.49 2.51 0.46
H 0.82 0.52 -1.74
H 1.53 2.14 -1.97
H -0.75 2.23 -2.14
H -2.46 0.24 -0.52

Changing bonds at start, saddle and product (Å; atoms numbered as listed): C1–H12 1.09, 2.07, 4.14; N2–C5 1.45, 1.75, 3.46; C10–H12 3.13, 1.12, 1.08